Calculated relative energies of isomers, kcal/mol (gas phase, no zero-point energy; best shapes found; machine-learned potential, ±0.6 kcal/mol)

| isomer | energy |
|---|---|
| C=C(C)C(CC)NBON | 0 |
| BN[C@H](CC)[C@@H]1CNOC1 | 28 |
| BNC(CC)C(=C)CON | 43 |

---

| isomer | energy |
|---|---|
| NC1(O)CCC1=S | 0 |
| [NH2+]=C(O)C1([S-])CC1 | 10 |
| O[C@]12CC[C@@]1(S)N2 | 19 |

---

| isomer | energy |
|---|---|
| C[C@H]1CN=C(S)C(=O)[C@@]1(C)O | 0 |
| C[C@H]1C=NC(S)=C(O)[C@@]1(C)O | 10 |
| C[C@H]1CN=C(S)[C@@]2(O)O[C@@]12C | 18 |
| C[C@H]1CN2C(=S)[C@]2(O)[C@@]1(C)O | 29 |
| C=CC/N=C(S)\C(O)=C(/C)O | 33 |
| CC(=O)C(C)C/N=C(/S)[C]O | 63 |

---

| isomer | energy |
|---|---|
| C/C(N=O)=C(\C=N)CO | 0 |
| C=C(N=O)C(C=N)CO | 5 |
| C=C(N=O)/C(CO)=N\C | 7 |
| C=C(N=O)C1(CO)CN1 | 18 |
| C[C@]1(N=O)OC[C@]12CN2 | 27 |
| C=C(N=O)C1([CH-]O)C[NH2+]1 | 88 |

---

| isomer | energy |
|---|---|
| C[C@]1(N)C(=O)C[C@@H]1N | 0 |
| CO/C(C)=C(\N)C=N | 10 |
| C=C(OC)/C(N)=C/N | 12 |
| C=C(OC)/C(N)=C\N | 14 |
| COC1=C(N)C(N)C1 | 24 |
| CO[C@]1([C]N)C[C@H]1N | 57 |

---

| isomer | energy |
|---|---|
| CS[C@]12S[C@H]1CCC2(C)C | 0 |
| CCC(C)(C)C(=S)C(C)=S | 16 |
| CCC(=S)C(SC)=C(C)C | 17 |
| CCC(C)(C)C(=C=S)SC | 22 |
| CC[C@]1(C)C[C@@]1(C=S)SC | 28 |

---

| isomer | energy |
|---|---|
| N#CC=C1SS1 | 0 |
| S=C=CC1=NS1 | 34 |
| N=C=C=C1SS1 | 35 |

---

| isomer | energy |
|---|---|
| CC(=[OH+])CC(=O)O | 0 |
| CCC(=[OH+])C(=O)O | 24 |
| CC1(C(O)=[OH+])CO1 | 35 |
| CC1(O)COC1=[OH+] | 36 |
| CC1(C(=O)O)C[OH+]1 | 37 |
| CC(O)(C#[O+])CO | 38 |

---

| isomer | energy |
|---|---|
| C=C(C#CC)C(C)NC | 0 |
| CC#C[C@]1(C)C[C@@H]1NC | 8 |
| C=C=C=C(C)C(C)NC | 10 |

---

| isomer | energy |
|---|---|
| CC(CO)[C+](F)F | 0 |
| CC1(C(F)F)C[OH+]1 | 1 |
| C[C@]1(F)C[OH+][C@@H]1F | 4 |
| C[C+](CO)C(F)F | 12 |
| CC(O)([CH+]F)CF | 24 |